Ring closure (ring of 4), calculated (gas phase, no zero-point energy; closed-shell steps only)

(reaction energy, barrier; eV)
CC(C)(N)C(O)=C=S>>CC1(C)[NH2+]C([S-])=C1O  0.44 ± 0.02  0.55 ± 0.02
C=C=C(N=C)OC(=O)OC>>C=C1CN=C1OC(=O)OC  -0.59 ± 0.03  1.21 ± 0.03
C=C(C)C(=C=O)CO>>CC1=C(CO)C(=O)C1  -0.03 ± 0.01  1.22 ± 0.01
C=C(C)C(=C=N)C(O)=S>>CC1=C(C(O)=S)C(=N)C1  -0.26 ± 0.03  1.32 ± 0.03
C=C=C=C(C(=C)C)N(C)C>>C=C=C1CC(C)=C1N(C)C  -0.04 ± 0.03  1.47 ± 0.03
C=C/C(=C\Br)C(=C)F>>C=CC1=C(F)CC1Br  0.07 ± 0.02  1.57 ± 0.02
C=C(P)C(SC)=C(C)C>>CSC1=C(P)CC1(C)C  0.14 ± 0.03  1.68 ± 0.03
C=N/C(SC)=C(\Br)NC>>CNC1(Br)CN=C1SC  -0.12 ± 0.03  1.68 ± 0.03
C=C(O)/C=C/NN>>NNC1C=C(O)C1  0.64 ± 0.02  1.69 ± 0.02
C=C(F)/C(=C\C)C(CC)OC>>CC[C@H](OC)C1=C(F)C[C@@H]1C  0.24 ± 0.03  1.97 ± 0.03
C=C(C(=O)OC)C(F)=S>>COC1=C(C(F)=S)CO1  1.26 ± 0.03  2.10 ± 0.03
C=C(/C(C)=N\C)C(CCl)[SiH2]C>>C[SiH2]C(CCl)C1=C(C)N(C)C1  0.53 ± 0.03  2.51 ± 0.03